Loss of ethane, calculated barrier and reaction energy (gas phase, electronic energies; products apart; closed-shell steps only)

(barrier, reaction energy; eV)
CCC(/C(O)=C\O)C(C)C | CC.CC(C)/C=C(\O)C=O | 2.81 ± 0.02 | +0.04 ± 0.02
CCC(/C(O)=C\O)C(C)C | CC.CC(C)/C=C(/O)C=O | 3.22 ± 0.02 | +0.47 ± 0.02
CCC(O)(OC)[SiH](C)C | CC.COC(=O)[SiH](C)C | 3.45 ± 0.03 | -0.23 ± 0.03
CCC(O)(Br)CC | CC.CCC(=O)Br | 3.83 ± 0.02 | +0.35 ± 0.02
CCNC(C)(CC)N(C)C | CC.CC/N=C(/C)N(C)C | 3.84 ± 0.03 | +0.43 ± 0.03
CCN(C=O)C(C)(N)NC | CC.CNC(C)(N)N=C=O | 4.07 ± 0.03 | +0.27 ± 0.03
CCC(C)(N)OC(C)(C)C | CC.CC(=N)OC(C)(C)C | 4.25 ± 0.03 | +0.17 ± 0.03
CCOC(C)O | CC.CC(=O)O | 4.34 ± 0.09 | -0.58 ± 0.01
CCC(N)(CF)C1=CCC1 | CC.N=C(CF)C1=CCC1 | 4.38 ± 0.03 | +0.67 ± 0.03
CCC1(N)CCOCC1 | CC.N=C1CCOCC1 | 4.40 ± 0.03 | +0.71 ± 0.03